Isomers, calculated energies in kcal/mol (gas phase, electronic energies; best shapes found; machine-learned potential)

C/C=C/O[SiH](C)N=O  0
C[C@H](C=O)[Si@H](C)N=O  14 ± 2
CC(C=O)/[Si](C)=N/O  16 ± 2
C[C@@H]1[C@H](O)ON=[Si]1C  18 ± 2
C/C(=C/O)[SiH](C)N=O  19 ± 2
CC(C=O)/[Si](C)=[NH+]/[O-]  19 ± 2

C=CS/C(C)=C\N  0
C=CSC(C)C=N  1 ± 1
C/C=C/NCC=S  9 ± 1

CCC#C/C(=N\C)NC  0
C=NC(=C=CCC)NC  15 ± 1
CC=C=C=C([N-]C)[NH2+]C  50 ± 1

CNOC1CCC(=O)O1  0
CNOC(=O)CCC=O  5 ± 1
CN1O[C@H]2CC[C@]1(O)O2  14 ± 1

C/C=C/CSC=O  0
C=CC(C)OC=S  11 ± 1
C[C@H]1O[C@@H]2SC[C@H]12  21 ± 1

C/N=C(/C)C1=CCC=CO1  0
C#CCCC(=O)C(=C)NC  15 ± 1
C#CCCC(=O)/C(C)=N\C  20 ± 1
C#CCC/C(O)=C(\C)N=C  21 ± 1